Loss of methanethiol, calculated (gas phase, electronic energies; products apart; closed-shell steps only; ±0.6 kcal/mol)

(reaction energy; kcal/mol)
- C=C(C)/C=C(\C)SC → C=C=CC(=C)C.CS: +35
- CS[C@]1(N)CC[C@H]1Cl → CS.N=C1CCC1Cl: +21
- CS[C@H](S)[C@@H](C)CN → CC(C=S)CN.CS: +21
- CSCCP(C)Cl → C=CP(C)Cl.CS: +24